Calculated reactions, lowest barriers found (electronic energies, gas phase; products apart; machine-learned potential)

reaction, barrier, reaction energy (kcal/mol)
CO/C=C(\CCN)CSCO>>C=C(CCN)COC.OC=S,40.4 ± 0.8,11.8 ± 0.8
CO/C=C(\CCN)CSCO>>C=C(CCN)C(OC)SCO,52.8 ± 2.1,1.1 ± 0.8
CSC(C)(C#N)CS>>C[SH+]C(C)(C#N)C[S-],49.7 ± 0.6,48.5 ± 0.6
CSC(C)(C#N)CS>>C=S.CC(=C=N)CS,55.0 ± 0.6,51.9 ± 0.6
CSC(C)(C#N)CS>>C=S.CSC(C)=C=N,56.4 ± 0.6,52.6 ± 0.6
CSC(C)(C#N)CS>>CSC1(C)[C]NSC1,61.8 ± 0.6,40.9 ± 0.6
CSC(C)(C#N)CS>>CSCC(C)(S)C#N,64.5 ± 0.6,1.5 ± 0.6
CSC(C)(C#N)CS>>CSC1(C)CSC1=N,65.1 ± 0.6,5.5 ± 0.6
CSC(C)(C#N)CS>>CS[S+](C)[C-](C)C#N,85.2 ± 0.6,33.7 ± 0.6